Computed reactions, easiest found (gas phase, electronic energies; from a machine-learned potential, ±0.6 kcal/mol)

{
  "reactant": "C[C@H]1C(=O)B[C@@]1(C)[SiH3]",
  "reactions_kcal_mol": [
    {
      "product": "CC1[BH-](C#[O+])C1(C)[SiH3]",
      "barrier": 1.5,
      "reaction_energy": -22.1,
      "type": "[1,2] shift of a group"
    }
  ]
}